Calculated barriers (electronic energies, gas phase; ±0.8 kcal/mol)

Reactant: NC(O)(CCl)Cc1ccncc1
Product: N.O=C(CCl)Cc1ccncc1
Barrier: 39 kcal/mol

Reactant: NC(O)(CCl)Cc1ccncc1
Product: N=C(CCl)Cc1ccncc1.O
Barrier: 58 kcal/mol

Reactant: NC(O)(CCl)Cc1ccncc1
Product: N/C(=C\Cl)Cc1ccncc1.O
Barrier: 59 kcal/mol

Reactant: NC(O)(CCl)Cc1ccncc1
Product: O[C@]1(CCl)CC2=CC=NC[C@H]2N1
Barrier: 89 kcal/mol